Calculated barriers for different R in [R]C=C=C with methoxide (hydrogen transfer between molecules) (electronic energies, gas phase; relative to the pair in contact; products in contact; lowest routes found; from a machine-learned potential, ±2 kJ/mol)

R = fluoro: C=C=CF.C[O-] → CO.[CH2-]C#CF

R,barrier / kJ/mol,reaction energy / kJ/mol
fluoro,1,-14
4-chlorophenyl,3,-25
4-methoxyphenyl,4,-17
4-fluorophenyl,4,-20
aminomethyl,4,-30